Lowest calculated barriers found (electronic energies, gas phase; products apart; closed-shell steps only)

From C[Si](C)(C)C1=CCCC1CCO

| product | barrier (kcal/mol) | reaction energy (kcal/mol) |
|---|---|---|
| C[Si](C)(C)[C@]12CCC[C@H]1CCO2 | 55.8 ± 0.8 | -7.0 ± 0.9 |
| C[Si](C)(C)C1C=C(CCO)CC1 | 77.2 ± 2.2 | 0.0 ± 0.8 |
| C=O.CC1CCC=C1[Si](C)(C)C | 92.9 ± 0.8 | 18.6 ± 0.8 |

* * *

From C1=C[C@H]([C@H]2CO2)CC1

| product | barrier (kcal/mol) | reaction energy (kcal/mol) |
|---|---|---|
| O=CCC1C=CCC1 | 60.8 ± 2.0 | -22.0 ± 0.3 |
| OC/C=C1\C=CCC1 | 61.0 ± 0.3 | -15.0 ± 0.3 |
| CC(=O)C1C=CCC1 | 61.7 ± 2.0 | -28.7 ± 0.3 |
| C1=CCC=C1.C1CO1 | 76.2 ± 0.3 | 22.8 ± 0.3 |

* * *

From NCC1CCC=C1c1cccs1

| product | barrier (kcal/mol) | reaction energy (kcal/mol) |
|---|---|---|
| C1=C(c2cccs2)CCC1.C=N | 101.6 ± 0.9 | 22.8 ± 0.8 |
| c1csc([C@H]2[C@H]3CC[C@@H]2NC3)c1 | 101.7 ± 0.9 | -0.9 ± 0.8 |